Isomers, calculated energies in kcal/mol (gas phase, electronic energies; best shapes found; machine-learned potential, ±0.6 kcal/mol)

C[C@@H]1CN(CO)[C@H](N)O1 < CC(O)CN(C=N)CO < C/C=C/N(CO)C(N)O < C/C=C\N(CO)C(N)O < C=N[C@H](N)O[C@H](C)CO
0.0, 1.0, 6.8, 12.1, 15.2

---

CCO/C(C)=C(\N)S < CCO/C(C)=C(\[NH3+])[S-] < CCO/C(C)=C(\[NH-])[SH2+]
0.0, 17.7, 69.0